Calculated reactions, lowest barriers found (gas phase, electronic energies; products apart; closed-shell steps only; ±0.5 kcal/mol)

From FC1=CCC(Cl)C1
→ Cl.FC1=CCC=C1: barrier 57 kcal/mol, reaction energy 15 kcal/mol  (loss of hydrogen chloride)
→ Cl.FC1=CC=CC1: barrier 57 kcal/mol, reaction energy 16 kcal/mol  (loss of hydrogen chloride)
→ FC1=CC(Cl)CC1: barrier 68 kcal/mol, reaction energy -2 kcal/mol
→ FC1=CCCC1Cl: barrier 72 kcal/mol, reaction energy 0 kcal/mol